Computed reactions, easiest found (electronic energies, gas phase; reactants and products apart; closed-shell steps only; machine-learned potential)

C=C(O)C[SiH3]

| product | reaction energy (kJ/mol) | barrier (kJ/mol) | kind |
|---|---|---|---|
| C=C=C.O[SiH3] | 43 ± 2 | 218 ± 1 |  |
| CC(=O)C[SiH3] | -52 ± 1 | 232 ± 2 | [1,3] hydrogen shift |
| CC1(O)C[SiH2]1 | 73 ± 1 | 232 ± 2 |  |
| C/C(O)=C\[SiH3] | -12 ± 1 | 308 ± 2 | [1,3] hydrogen shift |
| C=C=C[SiH3].O | 113 ± 2 | 321 ± 2 | loss of water |
| C=CC[SiH2]O | -143 ± 1 | 341 ± 2 |  |
| C#CC[SiH3].O | 124 ± 2 | 350 ± 2 | loss of water |
| C=C=O.C[SiH3] | 62 ± 2 | 368 ± 1 | loss of ketene |

C=C(C)OC(N)C(C)=O

| product | reaction energy (kJ/mol) | barrier (kJ/mol) | kind |
|---|---|---|---|
| CC(=O)C=N.CC(C)=O | 12 ± 3 | 129 ± 3 | loss of acetone |
| C=C(C)O.CC(=O)C=N | 58 ± 3 | 192 ± 3 |  |
| C=C1OC(C)(C)OC1N | -31 ± 3 | 209 ± 3 |  |
| C=C1OC[C@@H](C)O[C@H]1N | 17 ± 3 | 276 ± 3 |  |
| C=C1OC[C@@H](C)O[C@@H]1N | 27 ± 3 | 294 ± 3 |  |

C=CCC(C)(C)C(C)O

| product | reaction energy (kJ/mol) | barrier (kJ/mol) | kind |
|---|---|---|---|
| C[C@@H]1CC(C)(C)[C@@H](C)O1 | -62 ± 2 | 219 ± 2 |  |
| C=CC.CC(C)=C(C)O | 78 ± 2 | 255 ± 2 | loss of propene |
| C=CCC(C)(C)C=C.O | 63 ± 2 | 295 ± 2 | loss of water |
| C=CCC(=C)C.CCO | 107 ± 2 | 364 ± 9 | loss of ethanol |
| C.C=CCC(C)(C)C=O | 43 ± 2 | 371 ± 2 | loss of methane |
| C=CCC(C)C.CC=O | 59 ± 2 | 378 ± 2 | loss of acetaldehyde |
| C[C@@H](O)[C@]1(C)C[C@H](C)C1 | 3 ± 2 | 416 ± 2 |  |

C[C@@H]1CCN(C)O[C@@H]1O

| product | reaction energy (kJ/mol) | barrier (kJ/mol) | kind |
|---|---|---|---|
| CC(C=O)CCN(C)O | 48 ± 3 | 215 ± 3 |  |
| C=NCCC(C)C(O)O | -94 ± 3 | 258 ± 3 |  |

OC/C=C(\O)Cc1ccc(Cl)cc1

| product | reaction energy (kJ/mol) | barrier (kJ/mol) | kind |
|---|---|---|---|
| C=CC(=O)Cc1ccc(Cl)cc1.O | 17 ± 4 | 130 ± 4 | loss of water |
| O=C1C[C@@]2(C=CC(Cl)=CC2)[C@@H]1CO | 117 ± 4 | 264 ± 4 |  |
| C=C(O)Cc1ccc(Cl)cc1.C=O | 92 ± 4 | 312 ± 4 | loss of formaldehyde |

CN(C)C/C(O)=C/C(F)(F)F

| product | reaction energy (kJ/mol) | barrier (kJ/mol) | kind |
|---|---|---|---|
| CN(C)CC(=O)C=C(F)F.F | 90 ± 3 | 154 ± 3 | loss of hydrogen fluoride |
| CN(C)C=C=CC(F)(F)F.O | 122 ± 3 | 374 ± 3 | loss of water |
| CN(C)C.O=C=CC(F)(F)F | 95 ± 3 | 401 ± 3 |  |

C=C1C=NC1C.N=C=CCCO

| product | reaction energy (kJ/mol) | barrier (kJ/mol) | kind |
|---|---|---|---|
| C[C@@H]1N=C[C@H]1C[C@@H](C#N)CCO | -216 ± 4 | 91 ± 4 | addition |

CN[C@@H]1SCO[C@H](N)[C@H]1C

| product | reaction energy (kJ/mol) | barrier (kJ/mol) | kind |
|---|---|---|---|
| C/N=C/[C@H](C)[C@@H](N)OCS | 54 ± 3 | 186 ± 3 |  |
| CN[C@H](SCO)[C@H](C)C=N | 58 ± 3 | 285 ± 3 |  |
| CCC(NC)SCOC=N | 45 ± 3 | 448 ± 3 |  |

C=NC(C)C=S

| product | reaction energy (kJ/mol) | barrier (kJ/mol) | kind |
|---|---|---|---|
| C#N.C/C=C/S | 11 ± 2 | 147 ± 2 | loss of hydrogen cyanide |
| CC1=NCSC1 | -114 ± 2 | 165 ± 2 |  |
| CC1C=NCS1 | -96 ± 2 | 224 ± 2 |  |
| C=N/C(C)=C/S | -17 ± 2 | 251 ± 2 | [1,3] hydrogen shift |

COC1=C(N)NN=CC1

| product | reaction energy (kJ/mol) | barrier (kJ/mol) | kind |
|---|---|---|---|
| C#N.C=C(OC)C(=N)N | -16 ± 3 | 138 ± 3 | retro-[4+2] cycloaddition |
| COC1=C(N)[NH2+][N-]C=C1 | 130 ± 3 | 191 ± 3 | hydrogen shift |
| CO[C@@]12C[C@@H]1NNC2=N | 67 ± 3 | 367 ± 3 |  |
| COC(CC#N)C(=N)N | -124 ± 3 | 371 ± 3 |  |

C/C(O)=C/[Si](C)(C)C

| product | reaction energy (kJ/mol) | barrier (kJ/mol) | kind |
|---|---|---|---|
| C.CC(=O)C=[Si](C)C | 141 ± 2 | 197 ± 2 | loss of methane |
| CC(=O)C[Si](C)(C)C | -45 ± 2 | 213 ± 2 | [1,3] hydrogen shift |
| C=C=C[Si](C)(C)C.O | 122 ± 2 | 349 ± 2 | loss of water |
| C.C[Si](C)(C)C=C=O | 34 ± 2 | 364 ± 2 | loss of methane |

COC/C=C(\O)Cc1ccco1

| product | reaction energy (kJ/mol) | barrier (kJ/mol) | kind |
|---|---|---|---|
| COCC=C=O.Cc1ccco1 | 82 ± 2 | 397 ± 2 |  |